Calculated reactions, lowest barriers found (electronic energies, gas phase; reactants and products apart; closed-shell steps only)

**N[SiH2]COC1(F)C=CC1**

| product | barrier (kcal/mol) | reaction energy (kcal/mol) |
|---|---|---|
| C=C/C=C(/F)OC[SiH2]N | 39 ± 1 | -7 ± 1 |
| N[Si@@H]1CO[C@@]2(F)CC[C@@H]12 | 44 ± 1 | -32 ± 1 |
| FC1=CCC1.N[SiH2]C=O | 55 ± 1 | 18 ± 1 |
| F[C@]12C[C@H](C1)N[SiH2]CO2 | 62 ± 1 | -11 ± 1 |
| F.N[SiH2]COC1=CC=C1 | 63 ± 1 | 51 ± 1 |

**C=CC(C)(N)C(C)=C1CC1**

| product | barrier (kcal/mol) | reaction energy (kcal/mol) |
|---|---|---|
| C[C@@H]1[C@@](C)(N)[C@]1(C)C1=CC1 | 51 ± 1 | 18 ± 1 |
| C[C@]1(N)[C@@H]2CC3(CC3)[C@@]21C | 57 ± 2 | 2 ± 1 |
| C=CC(C)(N)C(=C)C(=C)C | 61 ± 2 | -15 ± 1 |
| C=C1C(C)(N)CCC12CC2 | 68 ± 2 | -29 ± 1 |
| C=C/C(N)=C(/C)C(=C)CC | 82 ± 2 | -24 ± 1 |

**CC[C@@H]([SiH3])[C@@H](C)N**

| product | barrier (kcal/mol) | reaction energy (kcal/mol) |
|---|---|---|
| C/C=C(/[SiH3])CC.N | 65 ± 1 | 12 ± 1 |
| C=CC([SiH3])CC.N | 73 ± 1 | 15 ± 1 |
| C=CN.CCC[SiH3] | 97 ± 2 | 19 ± 1 |
| CC=N.CCC[SiH3] | 99 ± 1 | 16 ± 1 |
| C.CC/C([SiH3])=C/N | 103 ± 1 | 13 ± 1 |

**Oc1ccc[nH]1.c1c[nH]cn1**

| product | barrier (kcal/mol) | reaction energy (kcal/mol) |
|---|---|---|
| O=C1NC=C[C@@H]1[C@H]1CN=CN1 | 27 ± 1 | -9 ± 1 |
| O=C1NC=C[C@@H]1[C@@H]1CN=CN1 | 31 ± 1 | -11 ± 1 |
| OC1=N[C@@H]([C@@H]2CN=CN2)C=C1 | 50 ± 1 | -4 ± 1 |
| OC1=NC=C[C@@H]1[C@H]1CNC=N1 | 50 ± 1 | 0 ± 1 |
| O[C@@H]1C=C[C@@H](c2ncc[nH]2)N1 | 59 ± 1 | -5 ± 1 |
| OC1(c2ncc[nH]2)C=C[CH-][NH2+]1 | 90 ± 1 | 35 ± 1 |

**CSC(=O)CCC(C)=O**

| product | barrier (kcal/mol) | reaction energy (kcal/mol) |
|---|---|---|
| CSC1=CCC(C)(O)O1 | 48 ± 1 | 17 ± 1 |
| CSC1(O)CC=C(C)O1 | 49 ± 1 | 16 ± 1 |
| C=C1CCC(O)(SC)O1 | 55 ± 1 | 18 ± 1 |
| C=C(O)CCC(=O)SC | 70 ± 1 | 13 ± 1 |
| CSC(=O)C/C=C(/C)O | 72 ± 1 | 11 ± 1 |
| CS/C(O)=C/CC(C)=O | 74 ± 1 | 17 ± 1 |
| CSC1(O)CCC(=O)C1 | 79 ± 1 | 5 ± 1 |

**C#[N+][O-].FC(F)c1ccc[nH]1**

| product | barrier (kcal/mol) | reaction energy (kcal/mol) |
|---|---|---|
| FC(F)C1=C[C@@H]2C=NO[C@@H]2N1 | 18 ± 1 | -25 ± 1 |
| O/N=C\c1ccc(C(F)F)[nH]1 | 19 ± 1 | -41 ± 1 |
| O/N=C\n1cccc1C(F)F | 29 ± 1 | -29 ± 1 |
| [O-][N+]1=C[C@@]2(C(F)F)C=C[C@@H]1N2 | 32 ± 1 | 7 ± 1 |

**CCCSC(=O)CCl**

| product | barrier (kcal/mol) | reaction energy (kcal/mol) |
|---|---|---|
| C=CC.OC(=S)CCl | 56 ± 1 | 29 ± 1 |
| CCCOC(=S)CCl | 65 ± 1 | 12 ± 1 |
| CCCS.O=C=CCl | 65 ± 1 | 42 ± 1 |
| CCCS/C(O)=C\Cl | 67 ± 1 | 20 ± 1 |
| C=CC.O=C(S)CCl | 72 ± 1 | 26 ± 1 |
| O=C(CCl)CCCS | 81 ± 1 | 6 ± 1 |
| OC1(CCl)CCCS1 | 86 ± 1 | -3 ± 1 |

**N#CCc1ccc[nH]1.NN**

| product | barrier (kcal/mol) | reaction energy (kcal/mol) |
|---|---|---|
| N=C(Cc1ccc[nH]1)NN | 50 ± 1 | -18 ± 1 |
| N#CCC1(NN)CC=CN1 | 64 ± 1 | -3 ± 1 |